Easiest reactions found, calculated (gas phase, no zero-point energy; reactants and products apart; closed-shell steps only)

reactant: CCC=C=O.CN1CC(Br)O1
product: CC[C@@H]1C(=O)ON(C)C[C@H]1Br
reaction energy: -63.1 ± 0.8 kcal/mol
barrier: 52.8 ± 2.1 kcal/mol

* * *

reactant: C/C(O)=C1\CNC(=N)CC1C
product: CC(=O)[C@@H]1CNC(=N)C[C@@H]1C
reaction energy: -12.1 ± 0.8 kcal/mol
barrier: 64.6 ± 0.8 kcal/mol

reactant: C/C(O)=C1\CNC(=N)CC1C
product: C/C(O)=C(\CN)C(C)CC#N
reaction energy: 6.2 ± 0.8 kcal/mol
barrier: 69.0 ± 0.8 kcal/mol

reactant: C/C(O)=C1\CNC(=N)CC1C
product: C/C(O)=C1\C[NH2+]C([NH-])=CC1C
reaction energy: 45.0 ± 0.8 kcal/mol
barrier: 82.0 ± 0.8 kcal/mol

reactant: C/C(O)=C1\CNC(=N)CC1C
product: C[C@@H](O)[C@@]12CN1C(=N)C[C@@H]2C
reaction energy: 18.1 ± 0.8 kcal/mol
barrier: 83.2 ± 0.8 kcal/mol

* * *

reactant: C#CN1SNCCC1=C
product: C#C/N=C1\CCNSC1
reaction energy: -16.3 ± 0.6 kcal/mol
barrier: 36.4 ± 2.1 kcal/mol

reactant: C#CN1SNCCC1=C
product: C=C=NC(=C)CCN=S
reaction energy: 6.1 ± 2.1 kcal/mol
barrier: 37.9 ± 0.6 kcal/mol

reactant: C#CN1SNCCC1=C
product: C#C/N=C(\C)CCN=S
reaction energy: 13.3 ± 2.1 kcal/mol
barrier: 43.9 ± 0.7 kcal/mol

reactant: C#CN1SNCCC1=C
product: C#CCCNSN=C=C
reaction energy: 9.3 ± 0.6 kcal/mol
barrier: 55.8 ± 0.6 kcal/mol

reactant: C#CN1SNCCC1=C
product: C#CN(SN=C)C(=C)C
reaction energy: 9.1 ± 0.6 kcal/mol
barrier: 106.9 ± 0.6 kcal/mol

* * *

reactant: C=CN(O)C=C.CC(=O)P(C)O
product: C=CN(O)CCOC(=C)P(C)O
reaction energy: -2.3 ± 0.8 kcal/mol
barrier: 48.9 ± 0.8 kcal/mol

reactant: C=CN(O)C=C.CC(=O)P(C)O
product: C=CN(C=C)OP(C)O.CC=O
reaction energy: -11.4 ± 0.8 kcal/mol
barrier: 53.4 ± 0.8 kcal/mol

reactant: C=CN(O)C=C.CC(=O)P(C)O
product: C.C=CN(C=C)OC(=O)P(C)O
reaction energy: -9.7 ± 0.8 kcal/mol
barrier: 64.0 ± 0.8 kcal/mol

* * *

reactant: CCB(C)C(O)CC
product: C/C=C/O.CBCC
reaction energy: 27.4 ± 0.6 kcal/mol
barrier: 31.7 ± 0.6 kcal/mol

reactant: CCB(C)C(O)CC
product: CCC(CC)B(C)O
reaction energy: -43.9 ± 0.6 kcal/mol
barrier: 32.5 ± 0.6 kcal/mol

reactant: CCB(C)C(O)CC
product: CCC(O)CB(C)C
reaction energy: -7.2 ± 0.6 kcal/mol
barrier: 59.0 ± 0.6 kcal/mol

reactant: CCB(C)C(O)CC
product: C/C=C/B(C)CC.O
reaction energy: 5.2 ± 0.6 kcal/mol
barrier: 67.2 ± 0.6 kcal/mol

reactant: CCB(C)C(O)CC
product: CC.CCB(C)C=O
reaction energy: 17.2 ± 0.6 kcal/mol
barrier: 92.1 ± 0.6 kcal/mol

* * *

reactant: N#CC[C@@H]1N[C@H]1c1cccs1
product: N#CC[CH-]/[NH+]=C/c1cccs1
reaction energy: 15.7 ± 0.8 kcal/mol
barrier: 40.2 ± 0.8 kcal/mol

reactant: N#CC[C@@H]1N[C@H]1c1cccs1
product: N#CCCC(=N)c1cccs1
reaction energy: -21.2 ± 0.8 kcal/mol
barrier: 67.5 ± 2.1 kcal/mol

reactant: N#CC[C@@H]1N[C@H]1c1cccs1
product: N#CCC(=N)/C=C1\CC=CS1
reaction energy: -1.1 ± 0.8 kcal/mol
barrier: 67.7 ± 0.8 kcal/mol

reactant: N#CC[C@@H]1N[C@H]1c1cccs1
product: N#CC/C=C(/N)c1cccs1
reaction energy: -17.1 ± 0.8 kcal/mol
barrier: 68.2 ± 2.1 kcal/mol

reactant: N#CC[C@@H]1N[C@H]1c1cccs1
product: N#CC/C=N/Cc1cccs1
reaction energy: -8.6 ± 0.8 kcal/mol
barrier: 69.4 ± 0.8 kcal/mol